Calculated reactions, lowest barriers found (gas phase, electronic energies; reactants and products apart; closed-shell steps only; from a machine-learned potential, ±3 kJ/mol)

CS(=O)(=O)C1=CC(=O)C=CC1=O.O=CO
* CS(=O)(=O)C1=CC(=O)CC(OC=O)C1=O, barrier 153 kJ/mol, energy change -35 kJ/mol
* CS(=O)(=O)C1=CC(=O)C(OC=O)CC1=O, barrier 243 kJ/mol, energy change -36 kJ/mol
C=CC=C.O=C1C=CC(=O)C([SiH3])=C1
* O=C1C=CC(=O)[C@@]2([SiH3])CC=CC[C@@H]12, barrier 67 kJ/mol, energy change -154 kJ/mol
* O=C1C([SiH3])=CC(=O)[C@@H]2CC=CC[C@H]12, barrier 70 kJ/mol, energy change -167 kJ/mol
* C=C=CCC1(O)C=CC(=O)C([SiH3])=C1, barrier 176 kJ/mol, energy change 11 kJ/mol
* C=C[C@@H]1C[C@H]2C=C(O1)C([SiH3])=CC2=O, barrier 231 kJ/mol, energy change 142 kJ/mol
C=C(N)[C@@H](C)C[C@@]1(S)CN1
* C[C@H]1C[C@]2(CN2)S[C@@]1(C)N, barrier 106 kJ/mol, energy change -56 kJ/mol
* C=C(N)C(C)CC(=S)CN, barrier 145 kJ/mol, energy change -46 kJ/mol
* C[C@H]1C[C@@]2(S)CN2[C@@]1(C)N, barrier 232 kJ/mol, energy change -29 kJ/mol
* C=C(N)C(C)CC(=S)NC, barrier 266 kJ/mol, energy change -103 kJ/mol
* C=C(N)C(C)CC1=NC1.S, barrier 270 kJ/mol, energy change 114 kJ/mol
* C=C(N)C(C)C/C(S)=C\N, barrier 275 kJ/mol, energy change -58 kJ/mol
* C=C(N)C(C)C/C(S)=N\C, barrier 304 kJ/mol, energy change -38 kJ/mol
COC(NC(C)C)C(=O)O
* CC(C)/N=C\C(=O)O.CO, barrier 239 kJ/mol, energy change 71 kJ/mol
* COC1N(C(C)C)C1(O)O, barrier 267 kJ/mol, energy change 134 kJ/mol
* C=CC.COC(N)C(=O)O, barrier 330 kJ/mol, energy change 83 kJ/mol
* COCNC(C)C.O=C=O, barrier 348 kJ/mol, energy change -22 kJ/mol
C/C=C/SCS.C1OP1
* CC(CSCS)P1CO1, barrier 254 kJ/mol, energy change -122 kJ/mol
CCC1(NNCS)CCPS1
* CC/C(CCPS)=N\NCS, barrier 149 kJ/mol, energy change 14 kJ/mol
* CCC1(S)CCPN(CS)N1, barrier 171 kJ/mol, energy change 29 kJ/mol
* C=NNC1(CC)CCPS1.S, barrier 197 kJ/mol, energy change 45 kJ/mol
* CCC(S)(CC=P)NNCS, barrier 325 kJ/mol, energy change 139 kJ/mol
* C=S.CCC1(NN)CCPS1, barrier 364 kJ/mol, energy change 104 kJ/mol